Calculated barriers (electronic energies, gas phase; closed-shell steps only)

FC1=NCCC1S

| product | barrier (kcal/mol) | kind |
|---|---|---|
| FC1=CCC=N1.S | 57.9 ± 0.5 | loss of hydrogen sulfide |
| F[C@]12NCC[C@H]1S2 | 58.9 ± 0.5 |  |
| CC/N=C(/F)C=S | 81.1 ± 0.5 |  |
| C1CC2SC2=N1.F | 81.6 ± 0.5 | loss of hydrogen fluoride |
| F[C@H]1N2CC[C@]12S | 82.1 ± 2.1 |  |
| F/C=N/CCC=S | 86.4 ± 0.5 |  |
| F.SC1=C=NCC1 | 104.8 ± 0.5 | loss of hydrogen fluoride |
| C=CC(S)C(=N)F | 104.9 ± 0.5 |  |